[1,3] hydrogen shift, calculated barrier (gas phase, no zero-point energy; closed-shell steps only; ±0.6 kcal/mol)

barrier in kcal/mol
CCC1CC/C1=C(/O)NN>>CC[C@H]1CC[C@@H]1C(=O)NN  43.9
O=S(=O)(O)OCCF>>O=S(=O)([O-])[OH+]CCF  38.5
N[C@]12C[C@H]1CC2=O>>N[C@]12C[C@H]1C=C2O  76.1
CCBNC(=O)F>>CCB/N=C(/O)F  59.6
CC(=O)NCOS(=O)(=O)O>>C=C([O-])[NH2+]COS(=O)(=O)O  79.8
[BH3-]/[NH+]=C/CN(C)C>>[BH3-]N[C]C[NH+](C)C  63.3
NC(=O)COS(=O)(=O)O>>N/C(O)=C\OS(=O)(=O)O  70.8
B[C@H](C=N)[C@@H](F)Cl>>[BH3-][C@H](C#[NH+])[C@@H](F)Cl  31.8
COC1(SNS)CC1>>COC1([SH+]N[S-])CC1  50.1
C/N=C/C1CCCN1C>>CN/C=C1\CCCN1C  70.0